Computed reactions and their energies (gas phase, no zero-point energy; relative to separate molecules; products apart, ions in contact; closed-shell steps only; ±0.6 kcal/mol)

From C1=CCC=C1.C=C=CN(C)C
* C=C1[C@@H]2C=C[C@@H](C2)[C@@H]1N(C)C, energy change -36.2 kcal/mol  ([4+2] cycloaddition)
* CN(C)/C=C\CC1C=CC=C1, energy change -33.1 kcal/mol  (addition)
* C/C(=C\N(C)C)C1C=CC=C1, energy change -36.1 kcal/mol  (addition)

* * *

From C/C=C(\F)C=O.[C-]#[N+]CNC=O
* CCC(F)([C]/N=C\NC=O)C=O, energy change 2.1 kcal/mol  (addition)
* [C-]#[N+]CN(C=O)C(F)(C=O)CC, energy change -15.4 kcal/mol  (addition)

* * *

From COCC(C)(S)CC=O
* C=CO.COCC(C)=S, energy change 29.0 kcal/mol
* COC[C@@]1(C)C[C@H](O)S1, energy change 2.9 kcal/mol
* C=C(S)COC.C=CO, energy change 31.5 kcal/mol
* COC/C(C)=C/C=O.S, energy change 18.4 kcal/mol  (loss of hydrogen sulfide)
* CO/C=C(/C)CC=O.S, energy change 17.4 kcal/mol  (loss of hydrogen sulfide)
* COC/C(C)=C\C=O.S, energy change 18.4 kcal/mol  (loss of hydrogen sulfide)
* COCC(C)(S)/C=C/O, energy change 7.6 kcal/mol  ([1,3] hydrogen shift)
* CC=O.COCC(C)=S, energy change 19.8 kcal/mol  (loss of acetaldehyde)
* COCC1(C)CCOS1, energy change 9.7 kcal/mol

* * *

From CC(C)OC(C)(N)Cl
* C=C(N)OC(C)C.Cl, energy change 19.5 kcal/mol  (loss of hydrogen chloride)
* C=CC.CC(N)(O)Cl, energy change 18.0 kcal/mol  (loss of propene)

* * *

From C=C=CC(=O)OC.C=CC(=C)C
* COC(=O)/C=C1/CC=C(C)CC1, energy change -57.6 kcal/mol  ([4+2] cycloaddition)
* C#CC(C(=O)OC)C(C)(C)C=C, energy change -15.8 kcal/mol  (addition)

* * *

From COc1ccc(C(C)O)cc1
* CC=O.COc1ccccc1, energy change 14.9 kcal/mol  (loss of acetaldehyde)

* * *

From C/C(O)=C\N.C[C@@]1(N)O[C@H]1O
* C[C@@](O)([CH-][NH3+])C[C@@]1(N)O[C@H]1O, energy change 31.0 kcal/mol  (addition)

* * *

From C=C1N2NC(=O)COC12C
* C=[C-][N+]1=C(C)OCC(=O)N1, energy change 26.4 kcal/mol  (ring opening)
* CC1=[N+]2N=C([O-])COC12C, energy change 25.8 kcal/mol  ([1,4] hydrogen shift)
* C=C1NNC(=O)COC1=C, energy change -14.4 kcal/mol
* C#CC1(C)NNC(=O)CO1, energy change -6.4 kcal/mol
* C=C1N2NC(O)=COC12C, energy change 23.3 kcal/mol  ([1,3] hydrogen shift)
* C=C1N2N=C(O)COC12C, energy change 9.4 kcal/mol  ([1,3] hydrogen shift)

* * *

From C=C1OCC1C1=NN1
* C=C1OCC1NC#N, energy change -49.8 kcal/mol
* C=C=O.C=CC1=NN1, energy change 3.6 kcal/mol  (retro-[2+2] cycloaddition)
* C=C1OC/C1=C1\[N-][NH2+]1, energy change 18.7 kcal/mol  ([1,3] hydrogen shift)
* C#COCC=C1NN1, energy change 25.4 kcal/mol
* C1O[C@@H]2C[C@]12C1=NN1, energy change 14.6 kcal/mol

* * *

From C=C=C[SiH3].CS
* C=C=C[SiH2]SC.[H][H], energy change -10.0 kcal/mol

* * *

From C=C=CCC#N.C=[N+](C)[O-]
* C=C(/C=C/C#N)[N+](C)(C)[O-], energy change -14.0 kcal/mol  (addition)
* C=C=CCO[N+](=C)C.[C-]#N, energy change 47.6 kcal/mol  (substitution at carbon)

* * *

From CC(F)(F)C1CCC1
* C=C(F)C1CCC1.F, energy change 24.3 kcal/mol  (loss of hydrogen fluoride)
* CC(F)=C1CCC1.F, energy change 24.5 kcal/mol  (loss of hydrogen fluoride)
* C=C.C=CC(C)(F)F, energy change 25.7 kcal/mol  (retro-[2+2] cycloaddition)
* C/C(F)=C\CCCF, energy change 6.4 kcal/mol
* C1CCC1.C=C(F)F, energy change 38.0 kcal/mol